[1,6] hydrogen shift, calculated reaction energy and barrier (gas phase, no zero-point energy; closed-shell steps only; from a machine-learned potential)

reaction energy, barrier in kcal/mol
COC(O)(C[N+](=O)[O-])SC → C=[S+]C(O)(CN([O-])O)OC: 56 ± 2, 58 ± 2
[NH2+]=CC(=O)C#C[O-] → N=CC(=O)C#CO: 6 ± 1, 22 ± 1
C=C(C=O)N(S)C(=C=N)CC → CC/C(C#N)=[N+](S)/C(C)=C/[O-]: -5 ± 1, 25 ± 1
C#C/C(C)=N\N(C)C → C=C=C(C)[N-][N+](=C)C: 14 ± 1, 42 ± 1
CO/C(C#CS)=C(/S)C=O → COC(=C=C=S)/C([SH2+])=C\[O-]: 27 ± 1, 32 ± 1
C#COC(=C=CCC)C=C → C=[C-]/[O+]=C(\C#CCC)C=C: 26 ± 2, 49 ± 1